Calculated reactions (gas phase, no zero-point energy; relative to separate molecules; closed-shell steps only)

CC[NH:3]C=[NH:4].NN1[SiH2][C:1]1=[O:2] → CC/[N:3]=C\[NH:4][C:1]1([OH:2])[SiH2]N1N (addition): broken N3-H5; formed C1-N4, O2-H5; barrier 44 ± 1 kcal/mol

C/C=C1\[C@H](C)[C@H]([SH:1])[N:2]1C → C/C=C1\C(C)C([S-:1])[NH+:2]1C ([1,3] hydrogen shift): broken S1-H3; formed N2-H3; barrier 31 ± 1 kcal/mol

C/C=C1/N(C)[C@@H:2]([SH:3])[C@H:1]1C → C/C=C(/N(C)[CH:2]=[S:3])[CH2:1]C (rearrangement): broken C1-C2, S3-H4; formed C1-H4; barrier 68 ± 1 kcal/mol

C/N=C1/[CH2:1]N=C(F)[P:2]1[NH2:3] → C/N=C1/[CH:1]=NC(F)=[P:2]1.[NH3:3] (loss of ammonia): broken C1-H4, P2-N3; formed N3-H4; barrier 58 ± 1 kcal/mol

C/N=C1/C[N:1]=[C:2](F)P1[NH2:3] → C/N=C1/C[NH:1][C:2]2(F)P1[NH:3]2 (rearrangement): broken N3-H4; formed N1-H4, C2-N3; barrier 77 ± 1 kcal/mol

C/N=[C:1]1/CN=C(F)[P:2]1[NH2:3] → C/N=[CH:1]/C/N=C(/F)[P:2]=[NH:3] (rearrangement): broken C1-P2, N3-H4; formed C1-H4; barrier 80 ± 2 kcal/mol

C/N=C1/CN=[C:1](F)[P:2]1[NH2:3] → C/N=C(/C/N=[CH:1]/F)[P:2]=[NH:3] (rearrangement): broken C1-P2, N3-H4; formed C1-H4; barrier 88 ± 2 kcal/mol

N[P:3]1/C(=N\[CH3:1])CN=[C:2]1F → N/[P:3]=C(/C/N=[CH:2]/F)N=[CH2:1] (rearrangement): broken C1-H4, C2-P3; formed C2-H4; barrier 90 ± 1 kcal/mol

C=[N+](C)[O-:3].COC(=O)O[CH2:1][O:2]C(C)=O → C=[N+](C)[O:3][CH2:1]OC(=O)OC.CC([O-])=[O:2] (substitution at carbon): broken C1-O2; formed C1-O3; barrier 40 ± 1 kcal/mol

CC(=O)OCO[C:1](=O)[O:2]C.C[N+](=[CH2:3])[O-:4] → CC(=O)OCO[C:1](=O)[O:4]N(C)[CH2:3][O:2]C (two become one): broken C1-O2; formed C1-O4, O2-C3; barrier 43 ± 1 kcal/mol

CC(=O)OCOC(=O)[O:1][CH3:2].C[N+](=[CH2:3])[O-:4] → CC(=O)OCOC(=O)[O:1][CH2:3]N(C)[O:4][CH3:2] (two become one): broken O1-C2; formed O1-C3, C2-O4; barrier 62 ± 1 kcal/mol